[R]C=CO with dimethylborane (addition): calculated barriers for 5 substituents R (electronic energies, gas phase; relative to separate molecules; lowest routes found; ±0.5 kcal/mol)

R = difluoromethyl: CBC.O/C=C/C(F)F → CB(C)C(O)CC(F)F

barrier, reaction energy (kcal/mol)
- H  7.1  -28.9
- hydroxymethyl  7.8  -28.2
- chloro  8.4  -32.2
- mercapto  8.5  -27.6
- difluoromethyl  11.2  -29.8